Computed reactions and barriers (gas phase, electronic energies; relative to the pair in contact; products in contact; machine-learned potential)

reactant: C[CH:1](C(=O)O)[Cl:2].[O-]N=[O:3]
product: C[CH:1](C(=O)O)[O:3]N=O.[Cl-:2]
bonds: broken C1–Cl2; formed C1–O3
reaction energy: -55 ± 3 kJ/mol
barrier: 101 ± 3 kJ/mol

reactant: CC(Cl)[CH2:1][Cl:2].[O-]N=[O:3]
product: CC(Cl)[CH2:1][O:3]N=O.[Cl-:2]
bonds: broken C1–Cl2; formed C1–O3
reaction energy: -34 ± 2 kJ/mol
barrier: 85 ± 3 kJ/mol

reactant: C[CH:1](CCl)[Cl:2].[O-]N=[O:3]
product: C[CH:1](CCl)[O:3]N=O.[Cl-:2]
bonds: broken C1–Cl2; formed C1–O3
reaction energy: -38 ± 2 kJ/mol
barrier: 87 ± 2 kJ/mol

reactant: C[CH:1](Cl)[CH2:2][Cl:3].[O-]N=[O:4]
product: C[C:1](Cl)=[CH2:2].O=N[OH:4].[Cl-:3]
bonds: broken C1–H5, C2–Cl3; formed H5–O4
reaction energy: -46 ± 2 kJ/mol
barrier: 97 ± 2 kJ/mol

reactant: ClC[CH:2]([CH3:1])[Cl:3].[O-]N=[O:4]
product: ClC[CH:2]=[CH2:1].O=N[OH:4].[Cl-:3]
bonds: broken C1–H5, C2–Cl3; formed H5–O4
reaction energy: +27 ± 2 kJ/mol
barrier: 117 ± 2 kJ/mol

reactant: C[CH:1](C#N)[Cl:2].[O-]N=[O:3]
product: C[CH:1](C#N)[O:3]N=O.[Cl-:2]
bonds: broken C1–Cl2; formed C1–O3
reaction energy: -22 ± 2 kJ/mol
barrier: 75 ± 2 kJ/mol

reactant: CC(Cl)[C:1]#[N:2].[O-][N:4]=[O:3]
product: CC(Cl)[C:1](/[N:2]=[N:4]/[O-])=[O:3]
bonds: broken O3–N4; formed C1–O3, N2–N4
reaction energy: -66 ± 2 kJ/mol
barrier: 186 ± 3 kJ/mol

reactant: C[CH:1](c1ccc(F)cc1)[Cl:2].[O-]N=[O:3]
product: C[CH:1](c1ccc(F)cc1)[O:3]N=O.[Cl-:2]
bonds: broken C1–Cl2; formed C1–O3
reaction energy: -8 ± 4 kJ/mol
barrier: 75 ± 4 kJ/mol

reactant: C[CH:1](c1cc[c:3](F)cc1)[Cl:2].[O-]N=[O:4]
product: C[CH:1]=C1C=C[C:3](F)([O:4]N=O)C=C1.[Cl-:2]
bonds: broken C1–Cl2; formed C3–O4
reaction energy: +71 ± 4 kJ/mol
barrier: 117 ± 4 kJ/mol

reactant: Fc1ccc([CH:2]([CH3:1])[Cl:3])cc1.[O-]N=[O:4]
product: Fc1ccc([CH:2]=[CH2:1])cc1.O=N[OH:4].[Cl-:3]
bonds: broken C1–H5, C2–Cl3; formed H5–O4
reaction energy: +19 ± 4 kJ/mol
barrier: 121 ± 4 kJ/mol

reactant: CC(Cl)[c:1]1cc[c:2](F)cc1.O=[N:3][O-:4]
product: C[C@H](Cl)[C@@:1]1([N:3]=O)C=C[C@:2](F)([O-:4])C=C1
bonds: broken N3–O4; formed C1–N3, C2–O4
reaction energy: +136 ± 4 kJ/mol
barrier: 198 ± 4 kJ/mol

reactant: C[CH2:1][Cl:2].[O-]N=[O:3]
product: C[CH2:1][O:3]N=O.[Cl-:2]
bonds: broken C1–Cl2; formed C1–O3
reaction energy: -33 ± 2 kJ/mol
barrier: 66 ± 2 kJ/mol

reactant: [CH3:1][CH2:2][Cl:3].[O-]N=[O:4]
product: O=N[OH:4].[CH2:1]=[CH2:2].[Cl-:3]
bonds: broken C1–H5, C2–Cl3; formed H5–O4
reaction energy: -13 ± 2 kJ/mol
barrier: 120 ± 2 kJ/mol

reactant: CC[CH2:1][CH2:2][Cl:3].O=[N+:4]=O
product: CC[CH+:1][CH3:2].O=[N+:4]([O-])[Cl:3]
bonds: broken C1–H5, C2–Cl3; formed C2–H5, Cl3–N4
reaction energy: +17 ± 2 kJ/mol
barrier: 101 ± 2 kJ/mol